Partners for COC[Si](C)(C)Cl: lowest calculated barriers found (electronic energies, gas phase; reactants and products apart; closed-shell steps only; from a machine-learned potential)

| partner | products | barrier (kJ/mol) | reaction energy (kJ/mol) |
|---|---|---|---|
| boron trifluoride | COC[Si](C)(C)F.FB(F)Cl | 106 ± 3 | 25 ± 3 |
| phosphine | COC.C[Si](C)(P)Cl | 318 ± 2 | -32 ± 2 |
| silane | COC[SiH](C)C.[SiH3]Cl | 189 ± 2 | 21 ± 2 |
| dimethylborane | COC[Si](C)(Cl)CB(C)C.[H][H] | 123 ± 3 | -5 ± 3 |
| 1,3-butadiene | C/C=C\CCOC[Si](C)(C)Cl | 222 ± 9 | -94 ± 3 |
| methanethiol | C.COC[Si](C)(Cl)SC | 241 ± 3 | -70 ± 3 |
| hydrazoic acid | COC[Si](C)(C)N(Cl)N=N | 199 ± 3 | 131 ± 3 |
| N,N-dimethylvinylamine | COC[Si@@](C)(Cl)C[C@@H](C)N(C)C | 244 ± 4 | -69 ± 4 |
| methylborane | CBCl.COC[SiH](C)C | 53 ± 3 | 7 ± 3 |
| ammonia | C.COC[Si](C)(N)Cl | 232 ± 2 | -67 ± 2 |